Isomers by computed energy, kcal/mol (gas phase, no zero-point energy; best shapes found; machine-learned potential, ±0.6 kcal/mol)

isomer,energy
NC1=NN(C=O)CC1,0
NC1=NOC=NCC1,37
N=C1CCN=CON1,42
NC1(N=O)C=NCC1,51
N[C@H]1CC=N[C@H]2ON12,52
NC1=CCNC2ON12,55
CC/N=C\ON=C=N,63
C=NC/C=C(/N)N=O,67
C=NC1ON1C(=C)N,72